Computed barriers for different R in [R]CC(=O)OC(C)=O with hydrogen fluoride (gas phase, no zero-point energy; reactants and products apart; lowest routes found; from a machine-learned potential, ±0.8 kcal/mol)

R = 4-cyanophenyl: CC(=O)OC(=O)Cc1ccc(C#N)cc1.F → CC(=O)O.N#Cc1ccc(CC(=O)F)cc1

| R | barrier (kcal/mol) | reaction energy (kcal/mol) |
|---|---|---|
| cyclobutyl | 30.4 | -6.4 |
| vinyl | 31.3 | -6.2 |
| 4-cyanophenyl | 32.1 | -5.3 |
| methoxymethyl | 34.6 | -5.9 |
| hydroxy | 35.4 | -5.1 |